Calculated reaction energies (gas phase, no zero-point energy; closed-shell steps only; ±0.6 kcal/mol)

reactant: CC(C[C:2]#CN)O[CH3:1]
product: C[C@H]1C[C@H:2]([C]N)[CH2:1]O1
bonds: broken C1-H3; formed C1-C2, C2-H3
reaction energy: -2.3 kcal/mol

reactant: COC(C)C[C:1]#C[NH2:2]
product: COC(C)C[CH:1]=C=[NH:2]
bonds: broken N2-H3; formed C1-H3
reaction energy: -11.1 kcal/mol